[1,4] hydrogen shift: 12 computed examples (gas phase, no zero-point energy; closed-shell steps only; from a machine-learned potential)

barrier, reaction energy in kcal/mol
CN=C=C=C(F)C(C)=O>>C=[N+]=C=C/C(F)=C(/C)[O-]  60.1 ± 0.7  8.4 ± 0.6
N=C=C(O)Br>>[NH2+]=C=C([O-])Br  37.9 ± 0.3  -4.9 ± 0.3
CC([NH3+])C(N)=O>>CC(N)C(=[NH2+])O  4.9 ± 0.4  3.6 ± 0.4
CCC1=COC(=O)O[SiH2]C1>>CCC1=COC(O)=[O+][SiH-]C1  66.8 ± 0.7  51.5 ± 0.7
Br/C=C1\OCS1>>BrCC1=[S+][CH-]O1  80.0 ± 0.4  25.5 ± 0.4
C=C1CC(F)N1C>>CC1=[N+](C)[C-](F)C1  74.4 ± 0.5  40.0 ± 0.5
CC1SN(C)C=C1N(N)O>>CC1SN(C)C/C1=[N+](/N)[O-]  35.8 ± 0.7  -1.3 ± 0.7
C=NC#CCC(C)C(C)(C)Cl>>C=[NH+][C-]=C=CC(C)C(C)(C)Cl  81.9 ± 0.8  36.8 ± 0.8
CC([NH3+])[N+](=O)[O-]>>CC(N)[N+](=O)O  7.7 ± 0.4  7.0 ± 0.4
CC1=C(C#CF)NN1C>>CC1=[N+](C)[N-]C1=C=CF  68.0 ± 0.6  5.7 ± 0.6
CC([NH3+])S(C)(=O)=O>>CC(N)S(C)(=O)=[OH+]  11.1 ± 0.5  10.7 ± 0.5
C=C(C)C(C)[NH3+]>>C[C+](C)C(C)N  40.1 ± 0.4  27.1 ± 0.4